Loss of hydrogen sulfide: 6 computed examples (electronic energies, gas phase; products apart; closed-shell steps only; machine-learned potential)

(barrier, reaction energy; kcal/mol)
CCC(=N)/C(CF)=C(\N)S>>CCC(=N)C(=C=N)CF.S  74.9 ± 0.7  32.1 ± 0.7
C=CS/C(=N\C)C(C)S>>C=CS/C(C=C)=N\C.S  66.8 ± 0.8  22.1 ± 0.6
CC(S)[S+]1[BH2-]C1(C)F>>C=C[S+]1[BH2-]C1(C)F.S  72.3 ± 2.1  23.0 ± 0.6
CC(O)COC(=O)S>>CC1COC(=O)O1.S  54.2 ± 0.6  2.2 ± 0.6
C=C1CN=C(C)C1S>>C=C1C=NC(C)=C1.S  53.7 ± 0.6  14.6 ± 0.6
N/C=C\S>>C=C=N.S  89.8 ± 0.3  26.8 ± 0.3